Isomers by computed energy, kJ/mol (electronic energies, gas phase; best shapes found; ±3 kJ/mol)

| isomer | energy |
|---|---|
| OC1C=CN=C1 | 0 |
| C1=COCC=N1 | 11 |
| C=N/C=C\C=O | 19 |
| C1=COC=CN1 | 31 |
| C1=NC[C@@H]2O[C@H]12 | 47 |

| isomer | energy |
|---|---|
| N#C[C@@H]1CC[C@](N)(O)C1=O | 0 |
| N=C1CCC(C(=N)O)C1=O | 10 |
| N=C1O[C@@]2(N)CC[C@@H]1C2=O | 21 |
| N=C1C=CCC(N)(C=O)O1 | 62 |

| isomer | energy |
|---|---|
| C=CC/C(=N\C)C(=O)NC | 0 |
| C/N=C\CC1CN(C)C1=O | 44 |
| C/N=C1\CC(CNC)C1=O | 108 |
| C/N=C\CC(=C=O)CNC | 134 |
| C/N=C1\CC(CNC)=C1O | 137 |

| isomer | energy |
|---|---|
| CC(CSC=O)C(=N)Cl | 0 |
| C/C(CS)=C(\Cl)NC=O | 11 |
| C/C(CSC=O)=C(/N)Cl | 16 |
| CC1=C(Cl)NC(O)SC1 | 29 |